Lowest calculated barriers found (gas phase, electronic energies; products apart; closed-shell steps only; from a machine-learned potential)

# CS(=O)CC(=S)Br
- C=C(S)Br.C=S=O: ΔE 21 ± 1 kcal/mol, activation energy 33 ± 1 kcal/mol
- Br.CS(=O)C=C=S: ΔE 22 ± 1 kcal/mol, activation energy 39 ± 1 kcal/mol  (loss of hydrogen bromide)
- C[S+](O)/C=C(/[S-])Br: ΔE 12 ± 1 kcal/mol, activation energy 40 ± 1 kcal/mol  ([1,3] hydrogen shift)
- [CH2-][S+](O)CC(=S)Br: ΔE 28 ± 1 kcal/mol, activation energy 51 ± 1 kcal/mol  ([1,3] hydrogen shift)
- [CH2-][S+]1CC(S)(Br)O1: ΔE 25 ± 1 kcal/mol, activation energy 55 ± 1 kcal/mol
- CSCSC(=O)Br: ΔE -32 ± 1 kcal/mol, activation energy 55 ± 1 kcal/mol
- CS(=O)/C=C(\S)Br: ΔE 4 ± 1 kcal/mol, activation energy 57 ± 1 kcal/mol  ([1,3] hydrogen shift)

---

# OCC=S
- O=CCS: ΔE -8 ± 1 kcal/mol, activation energy 33 ± 1 kcal/mol
- OC1CS1: ΔE -1 ± 1 kcal/mol, activation energy 49 ± 1 kcal/mol
- [OH+]=CC[S-]: ΔE 48 ± 1 kcal/mol, activation energy 49 ± 1 kcal/mol  ([1,2] hydrogen shift)
- O/C=C/S: ΔE -1 ± 1 kcal/mol, activation energy 50 ± 1 kcal/mol
- SC1CO1: ΔE 16 ± 1 kcal/mol, activation energy 52 ± 1 kcal/mol
- C=CSO: ΔE 10 ± 1 kcal/mol, activation energy 71 ± 1 kcal/mol  ([1,3] shift of a group)
- C=C=S.O: ΔE 13 ± 1 kcal/mol, activation energy 79 ± 1 kcal/mol  (loss of water)
- C=O.C=S: ΔE 25 ± 1 kcal/mol, activation energy 102 ± 1 kcal/mol  (loss of formaldehyde)

---

# S=CCCl
- ClC1CS1: ΔE -1 ± 1 kcal/mol, activation energy 50 ± 1 kcal/mol
- S/C=C/Cl: ΔE 1 ± 1 kcal/mol, activation energy 55 ± 1 kcal/mol
- C=C=S.Cl: ΔE 16 ± 1 kcal/mol, activation energy 75 ± 1 kcal/mol  (loss of hydrogen chloride)

---

# OB(O)C(=S)Cc1ccncc1
- OB(O)/C(S)=C/c1ccncc1: ΔE 0 ± 1 kcal/mol, activation energy 61 ± 1 kcal/mol  ([1,3] hydrogen shift)
- OB1OC2(C=CN=CC2)CC1=S: ΔE 29 ± 1 kcal/mol, activation energy 73 ± 1 kcal/mol
- OB(O)C1=C[C@@H]2C=CN=C[C@@H]2S1: ΔE 17 ± 1 kcal/mol, activation energy 74 ± 2 kcal/mol
- OB1O[C@@H]2C=NC=C[C@H]2CC1=S: ΔE 27 ± 1 kcal/mol, activation energy 93 ± 1 kcal/mol